Computed reactions and their energies (gas phase, electronic energies; products apart; ±0.8 kcal/mol)

From NN[C@]1(Cl)O[C@H]2C[C@@H]1C(O)=N2
* NNC(=O)Cl.OC1=CCC=N1, reaction energy +4.6 kcal/mol  (retro-[4+2] cycloaddition)
* NN[C@]1(Cl)O[C@H]2C[C@@H]1C(=O)N2, reaction energy -13.9 kcal/mol  ([1,3] hydrogen shift)
* N/N=C(\Cl)[C@@H]1C[C@H](O)N=C1O, reaction energy -9.9 kcal/mol